Easiest reactions found, calculated (gas phase, no zero-point energy; relative to separate molecules; from a machine-learned potential, ±0.4 kcal/mol)

C=CC=C.CC#C/C=C/O

| product | reaction energy (kcal/mol) | barrier (kcal/mol) | kind |
|---|---|---|---|
| C=C[C@@H](C)[C@@H](C#CC)C=O | -25.6 | 26.2 | addition |
| C=CCCC(C#CC)C=O | -26.1 | 30.7 | addition |
| C=C=CCC(C#CC)CO | -5.5 | 50.0 | addition |